COC(=O)c1ccco1 with 6 partners: lowest computed barriers found (electronic energies, gas phase; reactants and products apart; ±0.6 kcal/mol)

barrier and reaction energy in kcal/mol
water → COC(O)(O)c1ccco1   44   7
hydroxyborane → COC(OBO)c1ccco1   17   -32
hydrogen chloride → COC(O)(Cl)c1ccco1   21   9
ozone → COC(=O)C1=C[C@@H]2OOO[C@@H]2O1   7   -44
vinyl alcohol → COC(=O)[C@@]12C=C[C@@H](O1)[C@@H](O)C2   27   -9
methanethiol → CO.CSC(=O)c1ccco1   46   4